Lowest calculated barriers found (gas phase, no zero-point energy; reactants and products apart; closed-shell steps only)

reaction, barrier, reaction energy (kcal/mol)
CC(C)C1CN(C)C1=O>>C=CC(C)C.CN=C=O  56.5 ± 0.6  16.6 ± 0.6
CC(C)C1CN(C)C1=O>>C=NCC(C=O)C(C)C  79.5 ± 0.7  18.7 ± 0.6
CC(C)C1CN(C)C1=O>>CC(C)C1=C(O)N(C)C1  90.4 ± 0.6  34.6 ± 0.6
CCC1=C(S)C1.Nc1cc(=O)so1>>CCC1=C(SS)C1.NC(=O)C=C=O  36.9 ± 0.9  -8.0 ± 0.9
CN[C@@]1(C)N[C@H]1S>>C/N=C(\C)C=N.S  27.4 ± 0.5  -2.2 ± 0.5
CN[C@@]1(C)N[C@H]1S>>CNC(C)(N)C=S  28.8 ± 0.5  -12.0 ± 0.5
CN[C@@]1(C)N[C@H]1S>>CNC(C)(S)C=N  29.5 ± 0.5  -15.0 ± 0.5
CN[C@@]1(C)N[C@H]1S>>C/[NH+]=C(\C)C(N)[S-]  43.0 ± 0.5  -6.1 ± 0.5
CN[C@@]1(C)N[C@H]1S>>CN[C-](C)/[NH+]=C\S  43.7 ± 0.5  17.6 ± 0.5
CN[C@@]1(C)N[C@H]1S>>CC1=NC1S.CN  50.9 ± 0.5  24.1 ± 0.5
CCC(CC)=C1CO1>>CCC1(CC)CC1=O  29.4 ± 2.0  -10.8 ± 0.3
S=C(Cl)[BH2-][N+]12CON1O2>>ClC1=[S+]N2OCN([BH2-]1)O2  16.1 ± 0.6  -21.6 ± 0.6
S=C(Cl)[BH2-][N+]12CON1O2>>O=NOCNBC(=S)Cl  26.6 ± 0.6  -110.5 ± 0.6
S=C(Cl)[BH2-][N+]12CON1O2>>B=NCON=O.S=CCl  30.0 ± 2.1  -72.1 ± 0.6
S=C(Cl)[BH2-][N+]12CON1O2>>CN(BC(=S)Cl)ON=O  38.9 ± 0.6  -74.6 ± 0.6
S=C(Cl)[BH2-][N+]12CON1O2>>C=O.S=C(Cl)[BH2-][N+]1=NO1  40.0 ± 0.7  -4.2 ± 0.7
C[C@@H]1[C@H](N)CO[C@@]1(C)N>>CC(=N)[C@H](C)[C@H](N)CO  52.8 ± 0.6  6.9 ± 0.6
C[C@@H]1[C@H](N)CO[C@@]1(C)N>>CC1=C(C)C(N)CO1.N  72.1 ± 0.6  14.4 ± 0.6
C[C@@H]1[C@H](N)CO[C@@]1(C)N>>C=C1OC[C@@H](N)[C@H]1C.N  77.5 ± 0.6  17.7 ± 0.6
C[C@@H]1[C@H](N)CO[C@@]1(C)N>>CCC(C)(N)OCC=N  102.3 ± 0.6  15.2 ± 0.6
C[C@@H]1[C@H](N)CO[C@@]1(C)N>>C=C(N)OCC(N)CC  110.7 ± 0.6  17.1 ± 0.6